Easiest reactions found, calculated (electronic energies, gas phase; products apart)

reactant: CC(C)C(=O)N(F)C#CF
product: CC(C)C(=O)N=C=C(F)F
barrier: 158 ± 3 kJ/mol
reaction energy: -265 ± 3 kJ/mol

reactant: CC(C)C(=O)N(F)C#CF
product: CC(C)=C=O.FC=C=NF
barrier: 193 ± 3 kJ/mol
reaction energy: 29 ± 3 kJ/mol


reactant: C=NC#C[C@@]1(C)C[C@@H](CN)O1
product: C=NC#CC(=C)C.NCC=O
barrier: 226 ± 9 kJ/mol
reaction energy: 31 ± 3 kJ/mol

reactant: C=NC#C[C@@]1(C)C[C@@H](CN)O1
product: C=CCN.C=NC#CC(C)=O
barrier: 271 ± 3 kJ/mol
reaction energy: 34 ± 3 kJ/mol

reactant: C=NC#C[C@@]1(C)C[C@@H](CN)O1
product: CN=C=C1[C@H]2[C@@H](CN)O[C@@]12C
barrier: 329 ± 3 kJ/mol
reaction energy: 54 ± 3 kJ/mol